Loss of hydrogen fluoride, calculated (gas phase, no zero-point energy; products apart; closed-shell steps only; machine-learned potential, ±0.6 kcal/mol)

reaction energy in kcal/mol
CC#CCC1(F)NCNN1C>>CC#CCC1=NCNN1C.F  8.9
C=C/C(C)=C(/NO)C(C)(N)F>>C=C/C(C)=C(/NO)C(C)=N.F  12.1
BO[C@@H]1C[C@@H](C)[C@](N)(F)O1>>BO[C@@H]1C[C@@H](C)C(=N)O1.F  13.9
C=C(N)PCF>>C=PC(=C)N.F  8.2
C=C(F)B(CS)SO>>C#CB(CS)SO.F  19.6
CC(CF)P(C)O>>CP(O)C1CC1.F  17.4